Calculated reactions (electronic energies, gas phase; closed-shell steps only; machine-learned potential)

reactant: O=NCCc1cccs1
product: [O-]NC/C=C1\C=CC=[S+]1
barrier: 40 ± 1 kcal/mol

reactant: O=NCCc1cccs1
product: C=NOC1C=CSC1=C
barrier: 41 ± 1 kcal/mol

reactant: O=NCCc1cccs1
product: O/N=C/Cc1cccs1
barrier: 61 ± 1 kcal/mol

reactant: O=NCCc1cccs1
product: CC(N=O)c1cccs1
barrier: 75 ± 2 kcal/mol

reactant: O=NCCc1cccs1
product: O=N[C@@H]1C[C@]12C=CCS2
barrier: 80 ± 1 kcal/mol

reactant: O=NCCc1cccs1
product: O=N[C@@H]1C[C@@]12C=CCS2
barrier: 82 ± 1 kcal/mol

---

reactant: CC(=O)NBCC(F)F
product: C=CF.CC(=O)NBF
barrier: 28 ± 1 kcal/mol

reactant: CC(=O)NBCC(F)F
product: C/C(O)=N\BCC(F)F
barrier: 49 ± 1 kcal/mol

reactant: CC(=O)NBCC(F)F
product: CC(=O)NB/C=C\F.F
barrier: 61 ± 1 kcal/mol

reactant: CC(=O)NBCC(F)F
product: C=C(O)NBCC(F)F
barrier: 70 ± 1 kcal/mol

---

reactant: C#CCCC(N=O)OC(C)=O
product: C#CCCC1=NOC(C)(O)O1
barrier: 40 ± 1 kcal/mol

reactant: C#CCCC(N=O)OC(C)=O
product: C[C@@]1(O)C=C=CC[C@H](N=O)O1
barrier: 64 ± 1 kcal/mol

reactant: C#CCCC(N=O)OC(C)=O
product: C#CCC/C(=N\O)OC(C)=O
barrier: 67 ± 1 kcal/mol

reactant: C#CCCC(N=O)OC(C)=O
product: C#CCCC(O)N=O.C=C=O
barrier: 78 ± 1 kcal/mol

reactant: C#CCCC(N=O)OC(C)=O
product: C#CCCC(N=O)OC(=C)O
barrier: 79 ± 1 kcal/mol

---

reactant: Cc1ccc(C(C)N=O)cc1
product: CC1=C[C@@H]2ON=C(C)[C@@H]2C=C1
barrier: 62 ± 1 kcal/mol

reactant: Cc1ccc(C(C)N=O)cc1
product: C/C(=N/O)c1ccc(C)cc1
barrier: 66 ± 1 kcal/mol

---

reactant: BCCC(C)=O
product: CC1=[O+]C[BH2-]C1
barrier: 44 ± 1 kcal/mol

reactant: BCCC(C)=O
product: BCC(=O)CC
barrier: 47 ± 1 kcal/mol

reactant: BCCC(C)=O
product: BC/C=C(\C)O
barrier: 69 ± 1 kcal/mol

reactant: BCCC(C)=O
product: BCCC(=C)O
barrier: 69 ± 1 kcal/mol

---

reactant: O=N[C@@H](CCO)[C@@H]1CO1
product: O=CCO/N=C\CCO
barrier: 46 ± 2 kcal/mol

reactant: O=N[C@@H](CCO)[C@@H]1CO1
product: O=N/C(=C/CO)CCO
barrier: 54 ± 1 kcal/mol

reactant: O=N[C@@H](CCO)[C@@H]1CO1
product: OCC/C(=N\O)C1CO1
barrier: 66 ± 1 kcal/mol

reactant: O=N[C@@H](CCO)[C@@H]1CO1
product: C=C[C@H](N=O)[C@@H]1CO1.O
barrier: 71 ± 1 kcal/mol

---

reactant: BCC1CC1
product: BCCC=C
barrier: 13 ± 1 kcal/mol

reactant: BCC1CC1
product: CBC1CC1
barrier: 52 ± 1 kcal/mol

---

reactant: CSC(C)(SN)C1CPC1
product: C=C(SC)C1CPC1.[NH3+][S-]
barrier: 48 ± 1 kcal/mol

reactant: CSC(C)(SN)C1CPC1
product: C=CC(C)(SC)SN.C=P
barrier: 67 ± 2 kcal/mol

reactant: CSC(C)(SN)C1CPC1
product: CS[C@@H]1CPC[C@]1(C)SN
barrier: 78 ± 2 kcal/mol

reactant: CSC(C)(SN)C1CPC1
product: CSC(C)C1CPC1.N=S
barrier: 98 ± 1 kcal/mol